Calculated reactions, lowest barriers found (electronic energies, gas phase; products apart; ±3 kJ/mol)

# CCC[C@H](Cl)N(C)[C@@]1(O)NS1

| product | barrier (kJ/mol) | reaction energy (kJ/mol) | kind |
|---|---|---|---|
| CCCC(Cl)[NH+](C)C1([O-])NS1 | 165 | 97 | [1,3] hydrogen shift |
| CC/C=C\N(C)C1(O)NS1.Cl | 191 | 88 | loss of hydrogen chloride |
| CCCC(Cl)N(C)C1=NS1.O | 243 | 66 | loss of water |